Computed activation energies (electronic energies, gas phase; from a machine-learned potential, ±1.5 kJ/mol)

# CC(=C=C=O)C1=CC1O
1. CC(=C=CC=O)C=C=O; Ea = 77 kJ/mol
2. C=C(C=O)C(C)=C=C=O; Ea = 155 kJ/mol